Isomers by computed energy, kcal/mol (electronic energies, gas phase; best shapes found; ±0.6 kcal/mol)

isomer,energy
CC1C=NCCC1=O,0.0
C/C=C1/CCN=CO1,9.2
CC=C=CCNC=O,22.0
C=CC(=O)CCN=C,22.8
[C-]#[N+]CC/C(O)=C/C,25.7

isomer,energy
C/N=C1\C=CC([SiH2]C)=C1,0.0
C=NC1=CC([SiH2]C)=CC1,0.3
C=NC1=CCC([SiH2]C)=C1,0.5
C=NC1C=CC([SiH2]C)=C1,7.7
C=NC1=CC2(CC1)C[SiH2]2,24.1
C[SiH2]C1=CC2=NCC1C2,60.2

isomer,energy
FC1=NCC=C1,0.0
FC1=N[C@@H]2C[C@H]12,45.8
FC1=CC2CN12,58.7
FC12C=CN1C2,61.4

isomer,energy
C=C[SiH2]Cc1ccccc1,0.0
C1=CC2=C[SiH2]CCC2C=C1,9.4
C=C1[SiH2]CC2=CCC=CC12,20.3
C1=C[C@@H]2C[C@H]3[SiH2]CC2=C[C@@H]13,46.9